Calculated reactions, lowest barriers found (gas phase, electronic energies; reactants and products apart)

Reactions of COC(O)N=S.N#COCS
  CO/C(=N\S/N=C\O)OCS   Ea = 19 ± 2 kcal/mol   ΔE = -50 ± 2 kcal/mol
  CO/C=N/S/N=C(\O)OCS   Ea = 29 ± 2 kcal/mol   ΔE = -51 ± 2 kcal/mol

---

Reactions of C[C@H]1CCN[C@@H](F)P1
  CC1CCNC=P1.F   Ea = 32 ± 1 kcal/mol   ΔE = 4 ± 1 kcal/mol  (loss of hydrogen fluoride)
  CC1CCN=CP1.F   Ea = 34 ± 1 kcal/mol   ΔE = 8 ± 1 kcal/mol  (loss of hydrogen fluoride)
  C=C[C@H](C)P[C@@H](N)F   Ea = 76 ± 1 kcal/mol   ΔE = 14 ± 1 kcal/mol

---

Reactions of C=C1CCON=C1N=S
  C=C1CCON2S3=NC123   Ea = 20 ± 2 kcal/mol   ΔE = 2 ± 2 kcal/mol
  C=CC(=C)/C(N=S)=N\O   Ea = 79 ± 2 kcal/mol   ΔE = 12 ± 2 kcal/mol